Easiest computed reactions found for CC([SiH3])=C=O, by partner (gas phase, electronic energies; relative to separate molecules; machine-learned potential, ±2 kJ/mol)

- cyclopentadiene → C/C([SiH3])=C1/O[C@@H]2C=C[C@H]1C2 (barrier 83 kJ/mol, reaction energy -31 kJ/mol)
- vinyl alcohol → CC([SiH3])C(=O)CC=O (barrier 112 kJ/mol, reaction energy -121 kJ/mol)
- hydrogen sulfide → CC([SiH3])C(=O)S (barrier 149 kJ/mol, reaction energy -102 kJ/mol)
- ethanol → CCO/C(O)=C(/C)[SiH3] (barrier 134 kJ/mol, reaction energy -39 kJ/mol)
- 1,3-butadiene → C=C[C@@H]1CC(=O)[C@@]1(C)[SiH3] (barrier 105 kJ/mol, reaction energy -75 kJ/mol)
- hydrogen bromide → CC([SiH3])C(=O)Br (barrier 49 kJ/mol, reaction energy -98 kJ/mol)
- acetic acid → CC(=O)OC(=O)C(C)[SiH3] (barrier 77 kJ/mol, reaction energy -80 kJ/mol)